Ring opening, calculated barrier and reaction energy (gas phase, no zero-point energy; from a machine-learned potential)

barrier, reaction energy in kJ/mol
NC1=C=NCC1=S → C=C([S-])C(=[NH2+])C#N: 67 ± 9, -122 ± 9
CCC1=C(C)ON1 → CCC(=N)C(C)=O: 78 ± 2, -257 ± 2
CC1=C(S)CN1O → C=C(S)/C(C)=N/O: 81 ± 2, -93 ± 2
C=CC1NC(C)=C(C)O1 → C=C/C=[NH+]/C(C)=C(/C)[O-]: 96 ± 3, 8 ± 3
SC/N=C/NC1C=CC1 → C=C/C=C/N/C=N/CS: 112 ± 3, -61 ± 3
CC#CC#C[C@]12O[C@H]1[SiH2]2 → CC#CC#CC1=[O+]C1[SiH2-]: 148 ± 9, 117 ± 9
C=COC1(F)CC=N1 → C=C/N=C(/F)OC=C: 161 ± 2, -26 ± 2
C=C(S)C1(O)CN=C1C → C=N/C(C)=C(\O)C(=C)S: 176 ± 3, -38 ± 3
BrCCC1CN1 → [CH2-]/[NH+]=C/CCBr: 208 ± 2, 100 ± 2